Computed reactions and their energies (gas phase, electronic energies; reactants and products apart; machine-learned potential)

# C#COC=S.OC1C=CS1
  C=C(OC=S)OC1C=CS1   energy change -1.97 ± 0.03 eV

* * *

# C=CC(C)(C)CN=O
  C=NOCC=C(C)C   energy change -0.27 ± 0.02 eV
  C=CC(=C)C.C=NO   energy change 0.28 ± 0.02 eV
  C=C=C(C)C.C=NO   energy change 0.86 ± 0.02 eV
  CC1(C)C=NOCC1   energy change -1.12 ± 0.02 eV
  C=CC(C)(C)/C=N/O   energy change -0.68 ± 0.02 eV

* * *

# c1cc[nH]c1
  C1=CCN=C1   energy change 0.64 ± 0.02 eV
  C=C=CC=N   energy change 1.85 ± 0.02 eV

* * *

# COC(=O)C(O)(O)CC1CC1
  COC(=O)C(=O)CC1CC1.O   energy change 0.56 ± 0.02 eV
  C=CCCC(O)(O)C(=O)OC   energy change -0.21 ± 0.02 eV
  COC=O.O=C(O)CC1CC1   energy change 0.08 ± 0.02 eV
  COC(=O)/C(O)=C\C1CC1.O   energy change 0.65 ± 0.02 eV
  CC1CC1.COC(=O)C(=O)O   energy change 0.27 ± 0.02 eV

* * *

# C=CN(C)C(C)C#N
  CC=C=NC/C=N/C   energy change 0.99 ± 0.02 eV
  C/C=N\C.C=CC#N   energy change 0.78 ± 0.02 eV
  CC1C(=N)C=CN1C   energy change -0.38 ± 0.02 eV

* * *

# Cc1ccc(CC(O)O)cc1
  Cc1ccc(CC=O)cc1.O   energy change 0.47 ± 0.02 eV
  C=C1C=CC(C)=CC1.O=CO   energy change 1.39 ± 0.02 eV
  CC1=CC=C2C[C@@H](O)O[C@@H]2C1   energy change 1.00 ± 0.02 eV

* * *

# C#C[C@@]1(CS)C=C[C@H]1SN
  C#C/C(=C\C=C\SN)CS   energy change -0.73 ± 0.03 eV
  C#CC1=CCC1SN.C=S   energy change 1.09 ± 0.03 eV
  C#CC1(CS)C=CC1=S.N   energy change 0.16 ± 0.03 eV
  NSC1C=CC2=C1CSC2   energy change -2.49 ± 0.03 eV

* * *

# C=C=CC(C)NC=O
  C=C=CC(C)/N=C/O   energy change 0.52 ± 0.02 eV
  C#CC.C/C=N/C=O   energy change 1.28 ± 0.02 eV
  C=C[C@@H]1[C@H](C)N1C=O   energy change 0.28 ± 0.02 eV
  C=C1CC(C)N=CO1   energy change -0.57 ± 0.02 eV
  CC1=CC(C)N1C=O   energy change -0.12 ± 0.02 eV